Computed barriers and reaction energies (gas phase, electronic energies; products apart, ions in contact; closed-shell steps only)

reactant: N[C:1]1([Br:2])OCCS1
product: [Br-:2].[NH2+]=[C:1]1OCCS1
bonds: broken C1–Br2
reaction energy: -0.15 ± 0.02 eV
barrier: 0.41 ± 0.02 eV

reactant: N[C:1]1([Br:2])SC[CH2:4][O:3]1
product: N[C:1](SC[CH2:4][Br:2])=[O:3]
bonds: broken C1–Br2, O3–C4; formed Br2–C4
reaction energy: -0.89 ± 0.02 eV
barrier: 1.86 ± 0.02 eV

reactant: N[C:1]1([Br:2])OC[CH2:3][S:4]1
product: N[C:1](OC[CH2:3][Br:2])=[S:4]
bonds: broken C1–Br2, C3–S4; formed Br2–C3
reaction energy: -0.35 ± 0.02 eV
barrier: 2.27 ± 0.02 eV

reactant: Br[C:2]1([NH2:1])OCC[S:3]1
product: Br[C:2](OCC[SH:3])=[NH:1]
bonds: broken N1–H4, C2–S3; formed S3–H4
reaction energy: 0.35 ± 0.02 eV
barrier: 2.47 ± 0.02 eV

reactant: Br[C:2]1([NH2:1])SCC[O:3]1
product: Br[C:2](SCC[OH:3])=[NH:1]
bonds: broken N1–H4, C2–O3; formed O3–H4
reaction energy: 0.30 ± 0.02 eV
barrier: 2.66 ± 0.02 eV

reactant: C=C(CCCN)[N:1]([CH3:2])[OH:3]
product: C=C(CCCN)[N:1]=[CH2:2].[OH2:3]
bonds: broken N1–O3, C2–H4; formed O3–H4
reaction energy: -0.96 ± 0.03 eV
barrier: 2.46 ± 0.03 eV

reactant: C=C(C[CH2:1][CH2:2][NH2:3])N(C)O
product: C=C(C[CH:1]=[CH2:2])N(C)O.[NH3:3]
bonds: broken C1–H4, C2–N3; formed N3–H4
reaction energy: 0.64 ± 0.03 eV
barrier: 3.21 ± 0.03 eV

reactant: C=C(N(C)O)[CH2:1][CH2:2][CH2:3]N
product: C=C(N(C)O)[CH:1]=[CH2:2].N[CH3:3]
bonds: broken C1–H4, C2–C3; formed C3–H4
reaction energy: 1.01 ± 0.03 eV
barrier: 3.68 ± 0.09 eV

reactant: CN(N)C[CH:2]([NH:1]C)[CH3:3]
product: CN(N)C[CH:2]=[CH2:3].C[NH2:1]
bonds: broken N1–C2, C3–H4; formed N1–H4
reaction energy: 0.92 ± 0.02 eV
barrier: 2.96 ± 0.02 eV

reactant: CN(N)[CH2:3][CH:2](C)[NH:1]C
product: CN(N)/[CH:3]=[CH:2]/C.C[NH2:1]
bonds: broken N1–C2, C3–H4; formed N1–H4
reaction energy: 0.67 ± 0.02 eV
barrier: 3.09 ± 0.02 eV

reactant: CNC(C)[CH2:1][N:2](C)[NH2:3]
product: CNC(C)/[CH:1]=[N:2]/C.[NH3:3]
bonds: broken C1–H4, N2–N3; formed N3–H4
reaction energy: -0.54 ± 0.02 eV
barrier: 3.34 ± 0.02 eV

reactant: CNC(C)[CH2:1][N:2](C)N
product: CNC(C)[CH-:1][NH+:2](C)N
bonds: broken C1–H3; formed N2–H3
reaction energy: 2.36 ± 0.02 eV
barrier: 3.67 ± 0.03 eV

reactant: CN(N)C[CH:2]([NH:1]C)[CH3:3]
product: CN(N)C/[CH:2]=[N:1]/C.[CH4:3]
bonds: broken N1–H4, C2–C3; formed C3–H4
reaction energy: 0.62 ± 0.02 eV
barrier: 3.73 ± 0.09 eV

reactant: C/C(=C(\F)C=[CH2:1])[CH2:2]C
product: CC(/C(F)=C\[CH3:1])=[CH:2]\C
bonds: broken C2–H3; formed C1–H3
reaction energy: 0.04 ± 0.02 eV
barrier: 1.75 ± 0.03 eV

reactant: C/C(=C(\F)C=[CH2:1])[CH2:2]C
product: CC(/C(F)=C\[CH3:1])=[CH:2]/C
bonds: broken C2–H3; formed C1–H3
reaction energy: 0.00 ± 0.02 eV
barrier: 1.79 ± 0.02 eV

reactant: CC/[C:2](C)=C(/F)C=[CH2:1]
product: CC[C:2]1(C)C(F)=C[CH2:1]1
bonds: formed C1–C2
reaction energy: 0.42 ± 0.02 eV
barrier: 2.05 ± 0.02 eV

reactant: C/[C:2](C[CH3:3])=C(\F)C=[CH2:1]
product: C[C:2]1(/C(F)=C\[CH3:1])C[CH2:3]1
bonds: broken C3–H4; formed C1–H4, C2–C3
reaction energy: 0.39 ± 0.02 eV
barrier: 3.01 ± 0.09 eV

reactant: C/C(=C(\F)C=[CH2:1])[CH2:2][CH3:3]
product: CC(/C(F)=C\[CH2:1][CH3:3])=[CH2:2]
bonds: broken C2–C3; formed C1–C3
reaction energy: 0.11 ± 0.02 eV
barrier: 3.19 ± 0.02 eV

reactant: C=[CH:1]/[C:2](=C(/C)CC)[F:3]
product: C=[C:1]=[C:2]=C(C)CC.[FH:3]
bonds: broken C1–H4, C2–F3; formed F3–H4
reaction energy: 1.46 ± 0.02 eV
barrier: 3.53 ± 0.02 eV

reactant: C/C=[N:1]/[C:2](C)(F)N=[C:3]=O
product: C/C=[N:1]\[C:3](=O)/N=[C:2](\C)F
bonds: broken N1–C2; formed N1–C3
reaction energy: 0.28 ± 0.03 eV
barrier: 1.67 ± 0.03 eV

reactant: C/[CH:1]=N/[C:2](C)(F)[N:3]=C=[O:4]
product: C[CH:1](/N=[C:2](/C)F)[O:4]C#[N:3]
bonds: broken C2–N3; formed C1–O4
reaction energy: 0.94 ± 0.03 eV
barrier: 1.74 ± 0.03 eV

reactant: C/C=N/[C:1](N=C=O)([CH3:2])[F:3]
product: C/C=N/[C:1](N=C=O)=[CH2:2].[FH:3]
bonds: broken C1–F3, C2–H4; formed F3–H4
reaction energy: 0.79 ± 0.03 eV
barrier: 2.13 ± 0.03 eV

reactant: C/[CH:1]=[N:2]/[C:3](C)(F)N=[C:4]=O
product: C/[C:3](F)=N/[CH:4]=O.C[C:1]#[N:2]
bonds: broken C1–H5, N2–C3; formed C4–H5
reaction energy: 0.69 ± 0.03 eV
barrier: 2.21 ± 0.03 eV

reactant: CC(=O)[C@:1]1(CO)N[C@@H:2]1[OH:3]
product: CC(=O)[CH:1](CO)N[CH:2]=[O:3]
bonds: broken C1–C2, O3–H4; formed C1–H4
reaction energy: -1.15 ± 0.03 eV
barrier: 2.01 ± 0.03 eV

reactant: CC(=O)[C@]1(CO)[NH:1][C@@H:2]1[OH:3]
product: CC(=O)C(CO)([NH2:1])[CH:2]=[O:3]
bonds: broken N1–C2, O3–H4; formed N1–H4
reaction energy: -0.56 ± 0.03 eV
barrier: 2.04 ± 0.03 eV

reactant: CC(=[O:1])[C@:2]1(CO)N[C@@H:3]1[OH:4]
product: C/C([OH:1])=[C:2](/CO)N[CH:3]=[O:4]
bonds: broken C2–C3, O4–H5; formed O1–H5
reaction energy: -0.68 ± 0.03 eV
barrier: 2.28 ± 0.03 eV

reactant: C[C:1]([C@]1(CO)N[C@@H]1[OH:3])=[O:2]
product: C[C@:1]1([OH:2])[C@]2(CO)N[C@@H]2[O:3]1
bonds: broken O3–H4; formed C1–O3, O2–H4
reaction energy: 1.07 ± 0.03 eV
barrier: 2.64 ± 0.03 eV

reactant: OC[C@@]1(C([CH3:1])=[O:2])N[C@@H]1O
product: OC[C@@]1(C(=[CH2:1])[OH:2])N[C@@H]1O
bonds: broken C1–H3; formed O2–H3
reaction energy: 0.53 ± 0.03 eV
barrier: 3.29 ± 0.03 eV